Calculated barriers (gas phase, electronic energies; relative to separate molecules; closed-shell steps only)

**C#CN(O)C=S**

| product | barrier (kJ/mol) | kind |
|---|---|---|
| C#C/[N+]([O-])=C/S | 62 ± 2 | [1,4] hydrogen shift |

**C=C=C(C#N)CO**

| product | barrier (kJ/mol) | kind |
|---|---|---|
| C=O.CC#CC#N | 184 ± 2 | loss of formaldehyde |
| C=C=C=C=N.C=O | 234 ± 2 | loss of formaldehyde |
| C#CC(=C)C#N.O | 266 ± 2 | loss of water |
| CC1=C(C#N)CO1 | 327 ± 2 |  |
| C=C=C1COC1=N | 343 ± 2 |  |
| C#CC(=C=N)CO | 344 ± 2 | [1,5] hydrogen shift |

**CC1(F)CBC1.CON1CC1F**

| product | barrier (kJ/mol) | kind |
|---|---|---|
| CON1CBC[C@](C)(F)C[C@H]1F | 109 ± 4 |  |

**COC(C)(S)C[SiH](C)C**

| product | barrier (kJ/mol) | kind |
|---|---|---|
| CC(=S)C[SiH](C)C.CO | 153 ± 3 | loss of methanol |
| CO/C(C)=C/[SiH](C)C.S | 204 ± 3 | loss of hydrogen sulfide |
| C=C(C[SiH](C)C)OC.S | 208 ± 3 | loss of hydrogen sulfide |
| C=C(S)C[SiH](C)C.CO | 278 ± 3 | loss of methanol |
| CC(=O)C[SiH](C)C.CS | 322 ± 3 | loss of methanethiol |
| C=[SiH]C.COC(C)(C)S | 408 ± 3 |  |

**C=C=C(C)C(=C)Cl**

| product | barrier (kJ/mol) | kind |
|---|---|---|
| C=C1CC(Cl)=C1C | 144 ± 2 | ring closure (ring of 4) |
| C#C/C(C)=C(\C)Cl | 210 ± 2 | [1,5] hydrogen shift |
| C=C1C/C1=C(\C)Cl | 315 ± 9 |  |
| C#CC(C)=C=C.Cl | 318 ± 2 | loss of hydrogen chloride |

**B/C(Cl)=N/C.C/C=N/CC#N**

| product | barrier (kJ/mol) | kind |
|---|---|---|
| C=NC1(Cl)[BH2-]/[N+](=C\C)CC1=N | 167 ± 3 |  |

**BOC(C#CN=C)(C=S)CCl**

| product | barrier (kJ/mol) | kind |
|---|---|---|
| BO[C@]1(CCl)C2=C=NCS[C@@H]21 | 103 ± 3 |  |
| C=NC1=CC(C=S)(CCl)OB1 | 171 ± 3 |  |
| BOC1(CCl)C(=S)C1=C=NC | 324 ± 3 |  |

**CCOC(=O)CC(C)(O)S**

| product | barrier (kJ/mol) | kind |
|---|---|---|
| CCOC(=O)CC(C)=S.O | 150 ± 3 | loss of water |
| CCO[C@]1(O)C[C@](C)(O)S1 | 179 ± 3 |  |
| C=C(O)OCC.CC(=O)S | 182 ± 3 |  |
| CCOC(=O)CC(C)=O.S | 202 ± 3 | loss of hydrogen sulfide |
| C=C.CC(O)(S)CC(=O)O | 237 ± 3 | loss of ethylene |

**Cc1c(SCP)ooc1=O**

| product | barrier (kJ/mol) | kind |
|---|---|---|
| CC1(C(=O)SCP)OC1=O | 98 ± 9 | [1,3] shift of a group |
| C=P.CC1C(=O)OOC1=S | 159 ± 3 |  |
| C=P.Cc1c(S)ooc1=O | 261 ± 9 |  |
| C[C@H]1C(=O)OO[C@]12PCS2 | 331 ± 3 |  |

**NOC1(S)CN1**

| product | barrier (kJ/mol) | kind |
|---|---|---|
| NCC(=S)ON | 132 ± 2 |  |
| NO.S=C1CN1 | 189 ± 2 |  |
| NCNC(=O)S | 203 ± 9 |  |
| NOC1=NC1.S | 234 ± 2 | loss of hydrogen sulfide |
| CNC(=S)ON | 240 ± 2 |  |
| NO.SC1=NC1 | 262 ± 2 |  |

**C[C@H]1OCC(=C2CC2)[C@@H]1O**

| product | barrier (kJ/mol) | kind |
|---|---|---|
| C=COC/C(=C\O)C1CC1 | 270 ± 2 |  |
| C[C@H]1OC[C@]2(C3CC3)O[C@H]12 | 282 ± 2 |  |

**C/C(S)=C\C(C)(C)C**

| product | barrier (kJ/mol) | kind |
|---|---|---|
| CC(=S)CC(C)(C)C | 219 ± 2 | [1,3] hydrogen shift |
| C=C=CC(C)(C)C.S | 329 ± 2 | loss of hydrogen sulfide |